Calculated relative energies of isomers, kcal/mol (gas phase, no zero-point energy; best shapes found; from a machine-learned potential, ±0.6 kcal/mol)

| isomer | energy |
|---|---|
| C=C1[C@@H](Cl)CS[Si@@H]1C | 0 |
| C=C1[C@@H](CCl)S[Si@@H]1C | 12 |
| C[SiH]1SC/C1=C/CCl | 14 |

| isomer | energy |
|---|---|
| N#CPCOC=O | 0 |
| O=CNC(=P)C=O | 3 |
| N=C=CPOC=O | 5 |
| N#CC(P)OC=O | 9 |
| N=C(C=P)OC=O | 14 |
| O=CO[C@@H]1[C@@H]2NP12 | 29 |
| N=C1PC1OC=O | 34 |
| N=C=C(P)OC=O | 34 |

| isomer | energy |
|---|---|
| CC[SiH](O)C(=O)NS | 0 |
| CC[SiH](O)/C(O)=N\S | 8 |
| CC[SiH](O)C(=N)OS | 18 |

| isomer | energy |
|---|---|
| CC(=O)[C@@H]1C[C@@H]1B(O)O | 0 |
| O=C(CB(O)O)C1CC1 | 1 |
| C[C@]1(O)OB(O)[C@H]2C[C@H]21 | 6 |
| C=C(O)[C@@H]1C[C@@H]1B(O)O | 15 |

| isomer | energy |
|---|---|
| C[SiH2]C(N)[Si](C)(C)C | 0 |
| C[Si](C)(C)C([SiH3])CN | 5 |
| CC(N)[Si](C)(C)C[SiH3] | 6 |
| C[Si](C)(C)C(N)C[SiH3] | 10 |
| C[SiH2]CC(N)[SiH](C)C | 10 |

| isomer | energy |
|---|---|
| NC(=O)[C@@H]1C[C@H]1[C@H]1CO1 | 0 |
| NC(=O)C1C/C1=C/CO | 1 |
| N=C(O)[C@@H]1C[C@H]1[C@H]1CO1 | 13 |
| N/C(O)=C\C/C=C1/CO1 | 28 |
| N/C(O)=C1\C[C@H]1[C@H]1CO1 | 37 |

| isomer | energy |
|---|---|
| NC(=O)/C=C/CBr | 0 |
| NC(=O)[C@@H]1C[C@H]1Br | 6 |
| C=C(Br)/C=C(/N)O | 19 |
| N=C(O)[C@@H]1C[C@H]1Br | 19 |
| N/C(O)=C/C=C/Br | 21 |

| isomer | energy |
|---|---|
| C/N=C1/OC(F)C1=N | 0 |
| CN1C(=C=N)OC1F | 27 |
| C/[N+](=C/F)C([O-])=C=N | 44 |

| isomer | energy |
|---|---|
| C[C@@H]1C[SiH2]C[C@]1(F)S[SiH3] | 0 |
| C/C(CS[SiH3])=C(\F)C[SiH3] | 22 |
| C=C(C)C(F)(C[SiH3])S[SiH3] | 26 |

| isomer | energy |
|---|---|
| O=C1CCCC(B(O)O)O1 | 0 |
| O=C(O)C[C@@H]1C[C@H]1B(O)O | 10 |
| OB(O)[C@@H]1C[C@H]1C=C(O)O | 36 |